Isomers, calculated energies in eV (electronic energies, gas phase; best shapes found; ±0.03 eV)

| isomer | energy |
|---|---|
| CC[C@@]1(N)OC(=S)C[C@H]1C | 0.00 |
| CCC(=N)C(C)CC(O)=S | 0.48 |
| CC[C@@]1(N)OC(S)=C[C@H]1C | 0.66 |
| CCCC(=S)OC(=N)CC | 0.89 |